[1,4] hydrogen shift, calculated barrier and reaction energy (electronic energies, gas phase; closed-shell steps only)

barrier, reaction energy in kcal/mol
C=C(C)NNC=O → C=C(C)[N-]/[NH+]=C\O: 28.4 ± 0.5, +25.7 ± 0.5
C=CC(S)CN=N → C=CC([S-])C[NH+]=N: 31.7 ± 0.5, +30.1 ± 0.5
C=C(C)NNC=O → CC(C)=[NH+]/N=C\[O-]: 35.3 ± 0.5, -1.3 ± 0.5
C=CC(C)(N)/C(=C/C)NN → C=CC(C)(N)/C(CC)=[NH+]/[NH-]: 46.7 ± 0.7, +7.1 ± 0.7
C=NCN=C=C=CC → C=N/C=N\[C]/C=C/C: 47.6 ± 0.7, +1.0 ± 0.6
CN1CSCCC1=C=O → C[N+]1=CSCC/C1=C\[O-]: 53.6 ± 0.6, +1.6 ± 0.6
C=C(O)CO/C(=C/C)CC → C=C(O)[CH-][O+]=C(CC)CC: 57.1 ± 0.4, +41.8 ± 0.4
CN1CSC(F)=C1C#N → C=[N+]1CSC(F)[C-]1C#N: 71.6 ± 0.6, +13.0 ± 0.6
N#C/C(=C/CO)SCBr → N#C[C-](CCO)/[S+]=C/Br: 75.7 ± 2.1, +31.4 ± 0.6